Calculated relative energies of isomers, kJ/mol (gas phase, electronic energies; best shapes found; from a machine-learned potential)

isomer,energy
CC(C)(CO)CSN,0
CCC(C)(N)SCO,2 ± 2
CCC(C)(CO)SN,17 ± 2

isomer,energy
N=c1cc[nH]s1,0
N#C/C=C\NS,19 ± 2
N=CC1SC1=N,76 ± 2
N=C=C/C=N\S,116 ± 2
NC1=C=CNS1,145 ± 2
[NH-]c1ccn[sH+]1,147 ± 2
N=C/C=C1/NS1,155 ± 2
[NH-]C1=CCN=[S+]1,199 ± 9